Calculated relative energies of isomers, eV (gas phase, electronic energies; best shapes found; machine-learned potential)

C=C/N=C(\C)C(C)(C)CCC < C=N/C=C(/C)C(C)(C)CCC < CCCC(C)(C)[C@]1(C)[C@H]2CN21
0.00, 0.25 ± 0.03, 1.57 ± 0.03

C=CCC#CCO < C=CC/C=C1\CO1 < C1#CCOCCC1 < CC1CC1=C=CO < C=C=C1CC1CO
0.00, 0.29 ± 0.01, 0.46 ± 0.01, 0.51 ± 0.01, 0.55 ± 0.01

C=C/C(Cl)=C(/C=C)CC < C=CC(=C\C)/C(Cl)=C/C < C=CC1=C(Cl)[C@H](C)[C@H]1C < C/C=C(\Cl)C1=CCC1C
0.00, 0.02 ± 0.03, 0.11 ± 0.03, 0.20 ± 0.03

NC(C(=O)NCF)c1cccs1 < O[C@]1(NCF)N[C@@H]1c1cccs1 < NC1C(=O)N(CF)[S+]2[CH-]CC=C12
0.00, 1.47 ± 0.04, 2.50 ± 0.04

NCC(=O)NCCl < N=C(CN)OCCl < N/C=C(/O)NCCl < OC1(NCCl)CN1 < N/C=C(/[O-])[NH2+]CCl
0.00, 0.84 ± 0.02, 0.99 ± 0.02, 1.60 ± 0.02, 1.88 ± 0.02

CNC1CCN([SiH3])C1 < CCN([SiH3])C/C=N/C < CCN([SiH3])C/C=N\C < CNC1[CH-]C[NH+]([SiH3])C1 < CN[C-]1CC[NH+]([SiH3])C1
0.00, 0.42 ± 0.02, 0.57 ± 0.02, 3.18 ± 0.02, 3.42 ± 0.03

FC1CCC(=S)N(S)C1 < F[C@@]12CC[C@@H](CN1S)S2 < C=CCC/C(=N/S)SF < FS[C@]12CC[C@H]1CN2S < F[S+]1[C-]2CCC2CN1S
0.00, 0.27 ± 0.03, 1.59 ± 0.03, 2.35 ± 0.03, 2.99 ± 0.03

NC(CCO)C(=O)N/C=C\CO < N[C@H](CCO)C(=O)NC[C@@H]1CO1 < CC(O)C/N=C(\[O-])C(=[NH2+])CCO
0.00, 0.65 ± 0.04, 0.71 ± 0.04

[BH3-]O/C(C)=[O+]\CS(C)(=O)=O < [BH3-]O/C(C)=[O+]\CS(=C)(=O)O < [BH3-]O/C(C)=[O+]\C=S(C)(=O)O < [BH3-][OH+]C1(C)OCS(=C)(=O)O1 < [BH3-][OH+]C1(C)OC=S(C)(=O)O1
0.00, 2.03 ± 0.03, 2.10 ± 0.03, 2.44 ± 0.03, 2.86 ± 0.03

CCC(Br)=C=C=S < CC(Br)C=C=C=S < CCC#CC(=S)Br < C/C=C(/Br)C#CS < SC#CC1(Br)CC1
0.00, 0.07 ± 0.02, 0.08 ± 0.02, 0.24 ± 0.02, 0.70 ± 0.02